Calculated relative energies of isomers, kcal/mol (gas phase, no zero-point energy; best shapes found; from a machine-learned potential)

CC(N)C(=O)C#N < CC(C=O)NC#N ≈ CC1N=C(N)C1=O < CC1NC(=N)C1=O < C[C@@H]1N2C(=N)[C@@]12O
0, 7 ± 1, 7 ± 1, 9 ± 1, 46 ± 1

CC1=C(N=O)SCC1=N < C/C(C(=S)N=O)=C1/CN1 < CC1=C([S-])[N+](=O)C12CN2
0, 41 ± 1, 47 ± 2